Calculated reaction path (gas phase, no zero-point energy; ±0.6 kcal/mol)

CC(CO)(NN)OC=S → C[C@@]1(CO)N[NH2+][C@@H]([S-])O1 (ring closure (ring of 5))

19
reactant, positions in Å
C -0.52 1.69 0.81
C -0.21 0.44 0.01
C 1.28 0.24 -0.18
O 1.84 -0.05 1.10
N -0.88 -0.67 0.64
N -0.24 -1.93 0.44
O -0.75 0.72 -1.31
C -0.94 -0.31 -2.13
S -1.49 -0.13 -3.64
H 0.02 1.66 1.76
H -1.59 1.76 0.99
H -0.20 2.57 0.25
H 1.70 1.16 -0.60
H 1.44 -0.58 -0.88
H 2.79 -0.11 1.00
H -1.00 -0.47 1.62
H -0.95 -2.64 0.54
H 0.48 -2.08 1.13
H -0.69 -1.27 -1.71

19
transition state, 17.4 kcal/mol above the reactant
C -0.62 1.79 0.75
C -0.14 0.51 0.10
C 1.39 0.42 0.12
O 1.76 0.18 1.48
N -0.76 -0.65 0.80
N -0.92 -1.65 -0.19
O -0.64 0.47 -1.21
C -0.55 -0.80 -1.79
S -1.65 -1.23 -2.97
H -0.29 1.82 1.78
H -1.70 1.82 0.71
H -0.21 2.65 0.22
H 1.81 1.36 -0.25
H 1.74 -0.39 -0.51
H 2.72 0.22 1.55
H -0.12 -0.97 1.51
H -1.89 -1.90 -0.31
H -0.34 -2.48 -0.06
H 0.47 -1.14 -1.89

19
product, 14.7 kcal/mol relative to the reactant
C -0.70 1.73 0.72
C -0.07 0.51 0.10
C 1.46 0.56 0.16
O 1.83 0.25 1.50
N -0.56 -0.73 0.81
N -1.05 -1.54 -0.27
O -0.51 0.39 -1.23
C -0.51 -0.98 -1.61
S -1.54 -1.46 -2.90
H -0.36 1.84 1.75
H -1.78 1.63 0.71
H -0.42 2.62 0.15
H 1.78 1.56 -0.13
H 1.88 -0.16 -0.54
H 2.78 0.35 1.59
H 0.23 -1.20 1.22
H -2.07 -1.45 -0.38
H -0.83 -2.53 -0.16
H 0.52 -1.35 -1.66

Bond lengths, start to saddle to product (Å; atoms in order): N6-C8 3.12, 1.85, 1.55


NC1=C[C@@H]2[C@](O)(S)[C@]12F → NC1=C(F)C(O)(S)C=C1 (ring opening)

15
reactant, positions in Å
N 1.72 1.31 -1.12
C 1.19 0.46 -0.18
C 1.28 -0.85 0.14
C 0.04 -0.82 1.01
C -1.16 -0.36 0.19
O -2.30 -0.28 0.98
S -1.44 -0.71 -1.54
C -0.08 0.63 0.60
F -0.39 1.71 1.35
H 2.58 0.99 -1.54
H 1.76 2.27 -0.85
H 1.78 -1.68 -0.34
H -0.11 -1.23 1.99
H -2.91 0.34 0.56
H -2.00 -1.91 -1.32

15
transition state, 23.2 kcal/mol above the reactant
N 1.92 1.25 -1.04
C 1.11 0.46 -0.27
C 1.19 -0.82 0.14
C -0.11 -1.17 0.72
C -1.18 -0.27 0.21
O -2.22 -0.17 1.12
S -1.74 -0.60 -1.49
C -0.26 0.95 0.15
F -0.24 1.70 1.27
H 2.86 0.94 -1.16
H 1.85 2.24 -0.87
H 2.02 -1.51 0.02
H -0.23 -1.56 1.73
H -2.94 0.30 0.69
H -2.06 -1.88 -1.27

15
product, -40.9 kcal/mol relative to the reactant
N 2.16 1.35 -0.54
C 1.08 0.56 -0.20
C 1.17 -0.89 0.03
C -0.05 -1.40 0.28
C -1.08 -0.30 0.19
O -1.82 -0.23 1.38
S -2.16 -0.55 -1.27
C -0.22 0.89 -0.10
F -0.75 2.12 -0.23
H 3.02 1.09 -0.07
H 1.99 2.34 -0.47
H 2.09 -1.45 -0.01
H -0.32 -2.42 0.50
H -2.49 0.46 1.26
H -2.68 -1.71 -0.84

Changing bonds at start, saddle and product (Å; atoms numbered as listed): C4-C8 1.51, 2.20, 2.32